Retro-[2+1] cycloaddition, calculated barrier (electronic energies, gas phase)

(barrier; kcal/mol)
- O=NP1C=C1 → C#C.[O-][N+]#P: 23 ± 2
- N=C1CO1 → C=O.[C-]#[NH+]: 33 ± 1
- CC[C@]1(C)C(=O)[C@H]1O → CC/C(C)=C/O.[C-]#[O+]: 33 ± 1
- CCOC1(N=O)CO1 → C=O.CCOC#[N+][O-]: 35 ± 2
- C=C([C@H]1OC1=N)[C@@](C)(N)F → C=C(C=O)C(C)(N)F.[C-]#[NH+]: 36 ± 1